Calculated relative energies of isomers, kcal/mol (electronic energies, gas phase; best shapes found; from a machine-learned potential, ±0.4 kcal/mol)

isomer,energy
CC#CCCBr,0.0
CC#CC(C)Br,0.5
CC=C=C(C)Br,1.5
CC(Br)C1=CC1,21.5